Computed barriers and reaction energies (gas phase, no zero-point energy; relative to separate molecules; products apart, ions in contact; from a machine-learned potential)

C=C(CF)[C-]1[CH:2]2O[S+:3]12.C=C1CON1[SH:1]>>C=C(CF)C1=[S+:3]O[CH2:2]1.C=C1CON1[S-:1]
broken S1–H4, C2–S3; formed H4–C2
Ea = 23.1 ± 2.2 kcal/mol; energy change 17.4 ± 2.2 kcal/mol

FCC([C-]1[CH:4]2O[S+:5]12)=[CH2:3].SN1OC[C:2]1=[CH2:1]>>FCC1=C2[C@@H:4](O[S:5]2)[CH2:1][C@:2]2(CON2S)[CH2:3]1
broken C4–S5; formed C1–C4, C2–C3
Ea = 23.9 ± 1.0 kcal/mol; energy change -39.7 ± 1.0 kcal/mol

C=C1CON1[SH:1].FC[C:3]([C-]1C2O[S+]12)=[CH2:2]>>C=C1CON1[S:1][CH2:2][CH:3](CF)[C-]1C2O[S+]12
broken S1–H4; formed S1–C2, H4–C3
Ea = 54.1 ± 1.0 kcal/mol; energy change -23.6 ± 1.0 kcal/mol

* * *

C/[CH:1]=N\[CH2:2][S:3]N>>C[CH:1](N=[CH2:2])[S:3]N
broken C2–S3; formed C1–S3
Ea = 37.9 ± 0.5 kcal/mol; energy change -1.4 ± 0.4 kcal/mol

C/[CH:1]=[N:2]\C[S:3][NH2:4]>>C[CH2:1][N:2]1C[S:3]1=[NH:4]
broken N4–H5; formed C1–H5, N2–S3
Ea = 46.0 ± 0.4 kcal/mol; energy change 34.9 ± 0.4 kcal/mol

NS[CH2:2]/N=C\[CH3:1]>>NS/[CH:2]=N\C=[CH2:1].[H:3][H:4]
broken C1–H3, C2–H4; formed H3–H4
Ea = 65.7 ± 0.4 kcal/mol; energy change 29.4 ± 0.4 kcal/mol

C(/N=[CH:2]\[CH3:1])S[NH2:3]>>C1N=[CH:2][NH:3]S1.[CH4:1]
broken C1–C2, N3–H4; formed C1–H4, C2–N3
Ea = 80.7 ± 0.4 kcal/mol; energy change 0.5 ± 0.4 kcal/mol